Loss of ammonia, calculated (gas phase, no zero-point energy; products apart; closed-shell steps only; from a machine-learned potential, ±3 kJ/mol)

barrier, reaction energy in kJ/mol
CC(N)N=C=N>>C/C=N/C#N.N  149  43
CC(=C=O)OC(C)(N)O>>CC(=O)OC(C)=C=O.N  164  -1
C=C(C)CCNC(C)(N)O>>C=C(C)CC/N=C(\C)O.N  231  35
NCCN=C=S>>C=CN=C=S.N  261  58
CC[C@@]1(N)CSC[C@H](C)C1>>CCC1=CSCC(C)C1.N  280  55
C=C=C(O)CC(C)(N)CS>>C=C=C(O)C/C(C)=C/S.N  282  68